Lowest calculated barriers found (gas phase, no zero-point energy; products apart)

# N/C=C(\CCl)C1CC1

| product | barrier (kcal/mol) | reaction energy (kcal/mol) |
|---|---|---|
| C=C(C=N)C1CC1.Cl | 18.1 ± 0.6 | +15.0 ± 0.6 |
| C=C(C)/C(=C/N)CCl | 71.4 ± 2.1 | -11.6 ± 0.6 |
| N=C/C(=C\Cl)C1CC1.[H][H] | 74.3 ± 0.6 | +34.7 ± 0.6 |